Isomers by computed energy, kcal/mol (gas phase, no zero-point energy; best shapes found; machine-learned potential, ±0.6 kcal/mol)

C=C(SC)C(=C)C1CC1 < C=C1SC1(CC)C1CC1 < C=[S+][C-](C)C(=C)C1CC1
0.0, 2.3, 28.5